Lowest calculated barriers found (electronic energies, gas phase; reactants and products apart; closed-shell steps only; from a machine-learned potential)

reaction, barrier, reaction energy (kcal/mol)
CO[C@@]1(C)N[C@H]1N -> CC(=N)C=N.CO | 38.5 ± 0.5 | -1.0 ± 0.5
CO[C@@]1(C)N[C@H]1N -> COC(C)(N)C=N | 44.1 ± 0.5 | -13.1 ± 0.5
CO[C@@]1(C)N[C@H]1N -> COC(=N)C(C)N | 53.7 ± 0.5 | -25.6 ± 0.5
CO[C@@]1(C)N[C@H]1N -> COC1(C)C=N1.N | 55.0 ± 0.5 | 25.6 ± 0.5
CO[C@@]1(C)N[C@H]1N -> C=C(OC)C(N)N | 62.8 ± 0.5 | -9.9 ± 0.5
CO[C@@]1(C)N[C@H]1N -> CC1=NC1N.CO | 63.6 ± 0.5 | 22.6 ± 0.5
CO[C@@]1(C)N[C@H]1N -> C=C1NC1N.CO | 78.9 ± 0.5 | 31.1 ± 0.5
C1NOC12NS2.C=NC(C)(S)Br -> C=NC(C)(S)Br.ONCC1=NS1 | 33.7 ± 0.8 | -4.3 ± 0.8
C[C@@H]1CC(CF)=N[C@H]1CN -> C[C@@H]1C[C@@]2(CF)NC[C@@H]1N2 | 62.2 ± 0.7 | 1.4 ± 0.7
C/C=C(/CC)C(C=C=O)OC -> C=C[C@@]1(CC)[C@@H](C=O)[C@@H]1OC | 51.2 ± 0.5 | 6.9 ± 0.5
C/C=C(/CC)C(C=C=O)OC -> CCC1(CC)C(=O)C=C1OC | 72.5 ± 0.5 | -13.9 ± 0.5
C/C=C(/CC)C(C=C=O)OC -> C/C=C(CC)\C(=C/[C]O)OC | 80.9 ± 0.5 | 42.4 ± 0.4
CC/C=N/C=N/CC(C)N -> CC[C@@H]1N=CN1C[C@H](C)N | 34.7 ± 0.7 | 12.5 ± 0.7
CC/C=N/C=N/CC(C)N -> C=NC/N=C/CC.CC=N | 59.7 ± 0.7 | 27.5 ± 0.7
CC/C=N/C=N/CC(C)N -> C/C=C/N/C=N/CC(C)N | 70.5 ± 0.7 | -3.4 ± 0.7
CC/C=N/C=N/CC(C)N -> C.CC/C=N/C=N/CC=N | 89.3 ± 2.1 | 17.9 ± 0.7
CC/C=N/C=N/CC(C)N -> CC/C=N/C=N/C.CC=N | 101.0 ± 0.7 | 20.8 ± 0.7
C=C=N/C=C\N.C=COC(=O)F -> C=C1C[C@@H](OC(=O)F)[C@@H](C=N)N1 | 20.2 ± 0.8 | -46.9 ± 0.8
C=C=N/C=C\N.C=COC(=O)F -> C=C=NC(C=N)CCOC(=O)F | 36.0 ± 0.8 | -22.0 ± 0.8